Easiest computed reactions found for N#C/C=C\C1CC1, by partner (electronic energies, gas phase; relative to separate molecules; closed-shell steps only; ±0.03 eV)

methylenetrimethylphosphorane: CP(C)(C)(C)/C(C#N)=C/C1CC1, barrier 0.79 eV, ΔE 0.04 eV
hydrogen chloride: N#CCC(Cl)C1CC1, barrier 1.57 eV, ΔE -0.68 eV
hydrazine: N#CCC(NN)C1CC1, barrier 1.87 eV, ΔE -0.86 eV
ammonia: N#CCC(N)C1CC1, barrier 1.96 eV, ΔE -0.58 eV
dimethylamine: CN(C)C(=N)/C=C\C1CC1, barrier 2.10 eV, ΔE -0.47 eV
phosphine: N=C(P)/C=C\C1CC1, barrier 2.35 eV, ΔE -0.12 eV